Calculated relative energies of isomers, kcal/mol (electronic energies, gas phase; best shapes found; ±2 kcal/mol)

isomer,energy
N#CN1C=NSC1,0
N#CN1C/C1=N\S,42
N#CN1CC1N=S,48
N#C[N-]CC=[N+]=S,53